Lowest calculated barriers found (electronic energies, gas phase; products apart; machine-learned potential, ±0.4 kcal/mol)

From N=C(O)[C]NN

| product | barrier (kcal/mol) | reaction energy (kcal/mol) | kind |
|---|---|---|---|
| NN=C=C(N)O | 16.7 | -1.1 | [1,4] hydrogen shift |
| N/N=C/C(N)=O | 30.4 | -48.6 |  |
| N=C=[C-][NH+]=N.O | 50.8 | 36.6 | loss of water |